Reactions found by calculation (gas phase, no zero-point energy; reactants and products apart; from a machine-learned potential)

C#C[C@@:1]1([PH:2]C)[C@H](Cl)[S:3]1 → C#C/[C:1](C(Cl)[SH:3])=[P:2]\C (rearrangement): broken C1–S3, P2–H4; formed S3–H4; ΔE -14 ± 2 kJ/mol   barrier 167 ± 9 kJ/mol

C#C[C@:1]1(PC)[S:2][C@H:3]1[Cl:4] → C#C[C:1](PC)([CH:3]=[S:2])[Cl:4] (rearrangement): broken C1–S2, C3–Cl4; formed C1–Cl4; ΔE 19 ± 2 kJ/mol   barrier 179 ± 9 kJ/mol

CP[C@:2]1(C#[CH:1])[C@H](Cl)[S:3]1 → CP[C:2]1=C=[CH:1][S:3]C1Cl ([1,3] shift of a group): broken C2–S3; formed C1–S3; ΔE 87 ± 9 kJ/mol   barrier 232 ± 2 kJ/mol

* * *

C[C:1](=O)[O:2][C:3](F)(Cl)[Br:4] → C[C:1](=O)[Br:4].F[C:3](Cl)=[O:2] (fragmentation): broken C1–O2, C3–Br4; formed C1–Br4; ΔE -10 ± 2 kJ/mol   barrier 126 ± 2 kJ/mol

C[C:1](=O)[O:2][C:3](Cl)(Br)[F:4] → C[C:1](=O)[F:4].Cl[C:3](Br)=[O:2] (fragmentation): broken C1–O2, C3–F4; formed C1–F4; ΔE -16 ± 2 kJ/mol   barrier 163 ± 2 kJ/mol

O=[C:2]([CH3:1])[O:3]C(F)(Cl)Br → FC(Cl)(Br)[OH:3].O=[C:2]=[CH2:1] (loss of ketene): broken C1–H4, C2–O3; formed O3–H4; ΔE 129 ± 2 kJ/mol   barrier 216 ± 3 kJ/mol

FC(Cl)(Br)OC([CH3:1])=[O:2] → FC(Cl)(Br)OC(=[CH2:1])[OH:2] ([1,3] hydrogen shift): broken C1–H3; formed O2–H3; ΔE 104 ± 2 kJ/mol   barrier 323 ± 2 kJ/mol

* * *

C1O[C@@H]2N[C@]12[NH2:1].NC[C:3](ON)=[NH:2] → NC[C@:3](ON)([NH:1][C@@]12CO[C@@H]1N2)[NH2:2] (addition): broken N1–H4; formed N1–C3, H4–N2; ΔE -53 ± 4 kJ/mol   barrier 153 ± 4 kJ/mol

* * *

CC(SCCl)[SH:2].NC1=NCS[C:1]1 → C[C@@H](SCCl)[S:2][C@@H:1]1SCN=C1N (addition): broken S2–H3; formed C1–S2, C1–H3; ΔE -239 ± 4 kJ/mol   barrier -4 ± 4 kJ/mol

CC(S)S[CH2:2]Cl.NC1=NCS[C:1]1 → C[C@H](S)S[C@H:2](Cl)[C@H:1]1SCN=C1N (addition): broken C2–H3; formed C1–C2, C1–H3; ΔE -250 ± 4 kJ/mol   barrier 64 ± 4 kJ/mol

CC(S)S[CH2:2][Cl:3].NC1=NCS[C:1]1 → CC(S)S/[CH:2]=[C:1]1/SCN=C1N.[ClH:3] (exchange): broken C2–Cl3, C2–H4; formed C1–C2, Cl3–H4; ΔE -201 ± 4 kJ/mol   barrier 114 ± 4 kJ/mol